Computed reactions and their energies (electronic energies, gas phase; products apart; closed-shell steps only; ±0.7 kcal/mol)

product, reaction energy (kcal/mol)

From O=NC1(CS)CCC1
C=S.O=NC1CCC1	+30.2

* * *

From CCC1(F)CNCCN1
CCC1=NCCNC1.F	+16.0  (loss of hydrogen fluoride)
CCC1=CNCCN1.F	+17.2  (loss of hydrogen fluoride)
C=CNC(F)(CC)CN	+15.2
C/C=C(\F)CNCCN	+24.6
C=NCC[NH2+][C-](F)CC	+81.6
CC/C(F)=N/CCNC	+16.6
CC/C(F)=N\CCNC	+18.8